Calculated reactions, lowest barriers found (gas phase, no zero-point energy; products apart; from a machine-learned potential, ±0.6 kcal/mol)

Start: CP(N=C=O)O/C=N/N

| product | barrier (kcal/mol) | reaction energy (kcal/mol) | kind |
|---|---|---|---|
| C=PN=C=O.NNC=O | 41.4 | 24.4 |  |
| C=PO/C=N/N.N=C=O | 68.8 | 39.0 | loss of isocyanic acid |